Easiest reactions found, calculated (gas phase, electronic energies; reactants and products apart; from a machine-learned potential)

C=C(N)OC(C)(F)F
→ C=C(F)F.CC(N)=O: energy change 0.30 ± 0.02 eV, barrier 2.22 ± 0.03 eV
→ C=C=N.CC(O)(F)F: energy change 0.81 ± 0.03 eV, barrier 2.33 ± 0.02 eV
→ CC(=N)OC(C)(F)F: energy change -0.46 ± 0.02 eV, barrier 2.58 ± 0.02 eV  ([1,3] hydrogen shift)
→ C=C(N)OC(=C)F.F: energy change 1.25 ± 0.02 eV, barrier 3.00 ± 0.02 eV  (loss of hydrogen fluoride)
→ CC(F)(F)CC(N)=O: energy change -1.20 ± 0.02 eV, barrier 3.25 ± 0.02 eV  ([1,3] shift of a group)
→ C=C(F)F.C=C(N)O: energy change 1.33 ± 0.02 eV, barrier 3.32 ± 0.02 eV
NC1(C(Cl)Cl)CC1
→ N[C@]1(Cl)CC[C@@H]1Cl: energy change -0.43 ± 0.02 eV, barrier 2.15 ± 0.02 eV
→ Cl.N=C1CCC1Cl: energy change 0.39 ± 0.02 eV, barrier 2.36 ± 0.02 eV  (loss of hydrogen chloride)
→ CCC(=N)C(Cl)Cl: energy change -0.34 ± 0.02 eV, barrier 2.86 ± 0.09 eV
→ [NH3+]C1([C-](Cl)Cl)CC1: energy change 2.72 ± 0.02 eV, barrier 2.93 ± 0.02 eV  ([1,3] hydrogen shift)
→ CCC(N)=C(Cl)Cl: energy change -0.37 ± 0.02 eV, barrier 2.98 ± 0.09 eV
→ C=CC(N)C(Cl)Cl: energy change -0.08 ± 0.02 eV, barrier 3.00 ± 0.02 eV
→ [NH3+]C1(C(Cl)Cl)[CH-]C1: energy change 3.02 ± 0.02 eV, barrier 3.34 ± 0.02 eV  ([1,3] hydrogen shift)
C/C=N/CBr.C=NC(=S)N=S
→ C=N/C(S)=N/S/C(C)=N\CBr: energy change -1.87 ± 0.09 eV, barrier 0.56 ± 0.09 eV  (addition)
CC(C)(O)C(=O)Cl
→ CC(C)=O.Cl.[C-]#[O+]: energy change 0.66 ± 0.02 eV, barrier 1.41 ± 0.02 eV
→ CC1(C)OC1(O)Cl: energy change 1.03 ± 0.02 eV, barrier 2.64 ± 0.02 eV
→ CC(C)(Cl)C(=O)O: energy change -0.46 ± 0.02 eV, barrier 2.97 ± 0.02 eV
→ C=C(C)C(=O)Cl.O: energy change 0.61 ± 0.02 eV, barrier 3.15 ± 0.02 eV  (loss of water)